Calculated reactions, lowest barriers found (electronic energies, gas phase; from a machine-learned potential)

{"reactant": "OC/C(O)=C1\\CO1", "reactions_kj_mol": [{"product": "C=C(O)C(=O)CO", "barrier": 104, "reaction_energy": -184, "error": 8}]}